Reactions found by calculation (gas phase, no zero-point energy; ±0.6 kcal/mol)

reactant: CC1=C2NC[C:1]2(C)[CH2:2]1
product: CC(C1=[C:1](C)CN1)=[CH2:2]
bonds: broken C1–C2
reaction energy: -38.1 kcal/mol
barrier: 26.2 kcal/mol

reactant: CC1=[C:1]2[NH:2][CH2:3][C:4]2(C)C1
product: CC(C[C:4](C)=[CH2:3])=[C:1]=[NH:2]
bonds: broken C1–C4, N2–C3
reaction energy: -42.1 kcal/mol
barrier: 30.0 kcal/mol